Loss of carbon dioxide: 6 computed examples (electronic energies, gas phase; products apart; closed-shell steps only; ±0.017 eV)

barrier, reaction energy in eV
O=C(O)CC1=CCC1>>C=C1CCC1.O=C=O  1.81  -0.23
O=C(O)C1C=C(c2ccccc2)C1>>C1=C(c2ccccc2)CC1.O=C=O  3.23  -0.17
COC1C=C(C(=O)O)C1>>COC1C=CC1.O=C=O  3.15  -0.10
O=C(O)C1=CC(C2CC2)C1>>C1=CC(C2CC2)C1.O=C=O  3.10  -0.07
C=CC1C=C(CC(=O)O)C1>>C=CC1C=C(C)C1.O=C=O  3.27  -0.26
C=C(C)C1=CC(C(=O)O)C1>>C=C(C)C1C=CC1.O=C=O  2.33  0.11